Calculated relative energies of isomers, eV (gas phase, no zero-point energy; best shapes found; from a machine-learned potential, ±0.02 eV)

O=CC1=CCCC=C1CO  0.00
O=CC1=C2COC2CCC1  0.82
C=C=C(C=O)CCCC=O  1.12
O/C=C1/CCCC2OC=C12  1.23
C=CCC(C=O)C1=COC1  1.98

CCC1=NCCC1S  0.00
C=NC(CC)C(=C)S  1.00
CC[C@@H]1N2CC[C@@]12S  1.69

C=C1C(Cl)=CC1C  0.00
C=C=C(Cl)/C=C/C  0.23
CC1=C(Cl)[C@@H]2C[C@H]12  0.66
C=C1[C@]2(C)C[C@]12Cl  1.11
CC1=CC(Cl)=C1C  1.29

C[C@@H]1SC[C@@H]2NCCN21  0.00
CSC(C)N1C=NCC1  0.23
C/C=N\C=N\C(C)SC  0.70
CSC(C)N1[C]NCC1  1.04
[C-]#[N+]CCNC(C)SC  1.12